Loss of methane, calculated barrier and reaction energy (gas phase, no zero-point energy; products apart; closed-shell steps only)

barrier, reaction energy in kcal/mol
COC/C=C/N(C)C>>C.CN(C)/C=C/C=O  89.0 ± 2.1  -10.1 ± 0.6
CN(/C=C\N)COC(F)(F)F>>C.N=C/C=N/COC(F)(F)F  67.6 ± 2.1  +11.3 ± 0.8
CN(C)C[Si](C)(N)Cl>>C.CN(C)C[Si](=N)Cl  86.1 ± 0.6  +55.8 ± 0.6
CC/C(=C\S)C(N)N>>C.C=C(C=S)C(N)N  66.7 ± 0.6  +17.4 ± 0.6
CC1=C(N)C(C)NN1>>C.Cc1n[nH]cc1N  76.7 ± 0.6  -15.2 ± 0.6
CP(C)C(C)(O)F>>C.CP1OC1(C)F  79.7 ± 0.5  +18.9 ± 0.5